Calculated relative energies of isomers, kcal/mol (electronic energies, gas phase; best shapes found; ±0.5 kcal/mol)

isomer,energy
C#CCC(=O)CC(=O)OC,0.0
C=C=CC(C=O)C(=O)OC,5.7
C#C/C=C\C(O)C(=O)OC,12.4
C#CC[C@H]1O[C@@H]1C(=O)OC,26.3

---

isomer,energy
C/N=C(\C)C(C)C(C)C,0.0
CN/C(C)=C(\C)C(C)C,5.6
C=C([NH2+]C)[C-](C)C(C)C,64.8